Computed reactions, easiest found (gas phase, no zero-point energy; relative to separate molecules; from a machine-learned potential, ±0.7 kcal/mol)

reaction, reaction energy, barrier (kcal/mol)
C=C/C(S)=C\C.O=N[C@H]1[C@H]2O[C@@H]12>>C=CC(S)(C=C)ON[C@H]1[C@H]2O[C@@H]12,-16.8,31.1
CCOC(N)=S.PC1=NC1>>CCOC(=N)SC1(P)CN1,-14.9,12.8
CCOC(N)=S.PC1=NC1>>CCOC(N)(S)PC1=NC1,5.3,43.0
CCOC(N)=S.PC1=NC1>>CCOC(N)(S)N1C=C1P,35.3,48.5
CCOC(N)=S.PC1=NC1>>CCOC(N)SN1C=C1P,43.9,65.1